Calculated reaction path (gas phase, electronic energies; from a machine-learned potential, ±1.3 kcal/mol)

FC1=N[C@H]2[C@@H](Br)[C@@H]12 → FC1=CC(Br)C=N1 (ring opening)

Reactant (Å):
F 1.21 0.85 -2.10
C 0.77 0.12 -1.11
N 1.45 -0.63 -0.33
C 0.16 -0.91 0.39
C -0.43 0.31 0.97
Br 0.61 1.74 1.71
C -0.59 0.08 -0.51
H -0.11 -1.92 0.65
H -1.34 0.17 1.53
H -1.55 0.01 -1.01

Transition state (Å), 25.7 kcal/mol above it:
F 0.96 0.23 -2.35
C 0.63 0.03 -1.11
N 1.45 -0.65 -0.31
C 0.41 -0.91 0.54
C -0.46 0.21 0.89
Br 0.45 1.66 1.96
C -0.62 0.42 -0.57
H 0.16 -1.94 0.78
H -1.35 -0.05 1.45
H -1.47 0.82 -1.08

Product (Å), at -39.8 kcal/mol:
F 0.75 0.04 -2.54
C 0.41 -0.06 -1.28
N 1.09 -1.03 -0.51
C 0.59 -0.93 0.66
C -0.49 0.11 0.76
Br 0.00 1.43 2.11
C -0.51 0.66 -0.62
H 0.92 -1.54 1.49
H -1.44 -0.30 1.10
H -1.14 1.44 -0.99

Bond lengths, start to saddle to product (Å; atoms in order): C4–C7 1.54, 2.02, 2.32